Isomers, calculated energies in kJ/mol (gas phase, electronic energies; best shapes found; ±3 kJ/mol)

| isomer | energy |
|---|---|
| N#CCCC(Br)CC#N | 0 |
| N#CCC1(Br)CCC1=N | 88 |
| N#CCC(Br)CC=C=N | 112 |
| N#CCC1(Br)CC[C]N1 | 164 |
| N#CC[C@H]1N[C]C[C@@H]1Br | 167 |
| N#CC[C@H](Br)C[C@@H]1C=N1 | 184 |

| isomer | energy |
|---|---|
| CCC(C#N)CBr | 0 |
| N=C1CCCC1Br | 3 |
| CCCC(Br)C#N | 15 |
| CCCC1(Br)C=N1 | 175 |

| isomer | energy |
|---|---|
| CC1(S)NCCS1 | 0 |
| CSC/N=C(/C)S | 41 |
| C=NC(C)(S)SC | 76 |
| C=NC(CS)SC | 81 |
| C=[NH+]C(C)([S-])SC | 155 |

| isomer | energy |
|---|---|
| Nc1ccc(C(Br)CC(=O)O)cc1 | 0 |
| N=C1C=CC(C(Br)CC(=O)O)=CC1 | 113 |
| NC1=C[C@H]2OC(=O)C[C@H](Br)[C@@H]2C=C1 | 129 |
| NC1=CC2C(=C(Br)CC2(O)O)C=C1 | 152 |